Isomers, calculated energies in kcal/mol (electronic energies, gas phase; best shapes found; machine-learned potential, ±0.5 kcal/mol)

isomer,energy
[O-][n+]1cc(-c2ccccc2)co1,0.0
O=[N+]([O-])C1C=C1c1ccccc1,32.4
O=NOC1C=C1c1ccccc1,36.2
O=NOC1(c2ccccc2)C=C1,41.3

isomer,energy
CCC[SiH]1CCS1,0.0
CC1CSCC[SiH2]1,11.2
CCC1[SiH2]CCS1,11.7
C/C=C/[SiH2]CCS,27.8
C/C=C\[SiH2]CCS,30.0
C=C[SiH2]C(S)CC,30.2
CCCSCC=[SiH2],57.3